Calculated relative energies of isomers, kcal/mol (gas phase, electronic energies; best shapes found; from a machine-learned potential, ±0.6 kcal/mol)

OCCC1CCCNC1  0.0
C=C(CCO)CCCN  12.8
CC1(CCCN)CCO1  18.2

CCC/C=N/C  0.0
C=C(CC)NC  0.9
C=CCCNC  10.4
CNC1CCC1  11.9

CCC1=CC(N)=C(C)[SiH2]C1  0.0
C=C1[SiH2]CC(CC)C=C1N  7.3
C=C1[SiH2]C[C@@H]2C[C@@]1(N)[C@@H]2C  16.5

C=COC/C(C)=C(\Cl)OC=O  0.0
C=C(CCC=O)C1(Cl)OCO1  8.1
C=COCC(=C)C1(Cl)OCO1  26.1

CC1CCC(C)(C)S1  0.0
CC1(C)CCCCS1  0.1
CC(=S)CCC(C)C  16.0
CC(C)=CCC(C)S  17.7
C=C(C)CCC(C)S  20.2
C=CCCC(C)(C)S  21.6

C=N[SiH](CC(C)=O)C(=C)O  0.0
C=N[Si@@H]1C[C@@H](C)OCC1=O  7.3
C=N[Si@@H]1C[C@@H](C)OC=C1O  9.3
C=N[SiH](/C=C/C)C(=O)CO  14.7
C=[NH+][Si]1=C([O-])COC(C)C1  31.8